Computed reactions and barriers (electronic energies, gas phase; reactants and products apart; ±0.7 kcal/mol)

reactant: F[B:2](F)[F:3].Fc1ccc[nH:1]1
product: Fc1ccc[n:1]1[B:2](F)F.[FH:3]
bonds: broken N1-H4, B2-F3; formed N1-B2, H4-F3
reaction energy: 12.6 kcal/mol
barrier: 31.4 kcal/mol

reactant: F[B:3](F)[F:4].F[c:2]1[nH]cc[cH:1]1
product: F[C:2]1([F:4])NC=C[CH:1]1[B:3](F)F
bonds: broken B3-F4; formed C1-B3, C2-F4
reaction energy: 24.2 kcal/mol
barrier: 34.8 kcal/mol

reactant: F[B:3](F)[F:4].F[c:1]1cc[cH:2][nH]1
product: F[C:1]1([F:4])C=C[CH:2]([B:3](F)F)N1
bonds: broken B3-F4; formed C1-F4, C2-B3
reaction energy: 27.4 kcal/mol
barrier: 42.0 kcal/mol